Calculated reactions (electronic energies, gas phase; relative to separate molecules; closed-shell steps only)

**C=CC(C)(C=O)C(=S)CO**
1. C=C[C@]1(C)C(=S)CO[C@@H]1O; Ea = 151 ± 3 kJ/mol
2. C=C[C@]1(C)/C(=C\O)S[C@H]1O; Ea = 215 ± 3 kJ/mol
3. C=CC(=C)C=O.OCC=S; Ea = 280 ± 3 kJ/mol
4. C=CC(C)(C=O)C=S.C=O; Ea = 407 ± 3 kJ/mol

---

**CC[C@H](S)[C@@](C)(O)[C@@H](O)[SiH3]**
1. C=C([C@@H](O)[SiH3])[C@@H](S)CC.O; Ea = 288 ± 3 kJ/mol
2. CCC=S.C[C@H](O)[C@@H](O)[SiH3]; Ea = 310 ± 3 kJ/mol
3. CC/C(S)=C(/C)C(O)[SiH3].O; Ea = 329 ± 3 kJ/mol
4. CC(=O)C(O)[SiH3].CCCS; Ea = 386 ± 3 kJ/mol

---

**O/C=C1/CCCS1**
1. C=CCC(=S)CO; Ea = 303 ± 2 kJ/mol
2. C=C.C=C([S-])C=[OH+]; Ea = 325 ± 9 kJ/mol
3. OC=C=CCCS; Ea = 373 ± 2 kJ/mol

---

**CCSC(C)(C#N)C(C)=O**
1. C/C(O)=C(/C)C#N.CC=S; Ea = 189 ± 3 kJ/mol
2. C/C(O)=C(\C)C#N.CC=S; Ea = 190 ± 3 kJ/mol
3. CC(=O)C(C)=C=N.CC=S; Ea = 208 ± 3 kJ/mol
4. C=C=O.CCSC(C)=C=N; Ea = 300 ± 3 kJ/mol
5. C=C(O)C(C)(C#N)SCC; Ea = 304 ± 3 kJ/mol
6. C[C@]1(O)CCS[C@]1(C)C#N; Ea = 335 ± 3 kJ/mol
7. CC(=O)C1(C)SCCC1=N; Ea = 388 ± 3 kJ/mol

---

**CCC/C=C(/SC)C(=N)P**
1. CCC/C=C(\C#N)SC.P; Ea = 236 ± 3 kJ/mol
2. CCC/C=C(/SC)C1NP1; Ea = 255 ± 9 kJ/mol
3. C=C.C=CC(SC)C(=N)P; Ea = 257 ± 3 kJ/mol
4. CC/C=C/C(=C=N)SC.P; Ea = 263 ± 3 kJ/mol
5. C=C/C(SC)=C(/P)NCC; Ea = 295 ± 3 kJ/mol
6. C.CC/C=C/C(=S)C(=N)P; Ea = 352 ± 3 kJ/mol

---

**CC(O)NS**
1. CC=O.NS; Ea = 199 ± 2 kJ/mol
2. C/C=N/S.O; Ea = 245 ± 1 kJ/mol
3. C/C=N\S.O; Ea = 248 ± 1 kJ/mol
4. C=CNS.O; Ea = 266 ± 1 kJ/mol
5. C=CO.NS; Ea = 329 ± 2 kJ/mol
6. C.O/C=N\S; Ea = 412 ± 1 kJ/mol

---

**C#C/C(=C\C)NOC**
1. C#CC(=N)CC.C=O; Ea = 136 ± 3 kJ/mol
2. C/C=C1/N/C1=C\OC; Ea = 270 ± 9 kJ/mol

---

**C=C(CCC)/C(N)=C(/C)CC**
1. CCCC1=C(N)C(C)(CC)C1; Ea = 176 ± 3 kJ/mol
2. C=C(CCC)C(=N)C(C)CC; Ea = 287 ± 3 kJ/mol

---

**CC1=COC[C@]12C[C@@H](Br)CN2**
1. Cc1cocc1CC(Br)CN; Ea = 261 ± 3 kJ/mol
2. C/C(C=O)=C1/CCC(Br)CN1; Ea = 280 ± 3 kJ/mol
3. C[C@@H]1[C]OC[C@]12C[C@@H](Br)CN2; Ea = 282 ± 3 kJ/mol
4. C=C(C)[C@]1(C=O)C[C@@H](Br)CN1; Ea = 427 ± 9 kJ/mol

---

**CC(C)C(N)(/N=N\C#N)NO**
1. CC(C)C1(NO)N=NC(=N)N1; Ea = 200 ± 3 kJ/mol

---

**CC1CCC=C(N(O)C#N)O1**
1. C=CC.C=CC(=O)N(O)C#N; Ea = 201 ± 3 kJ/mol
2. C=CC(OC(=C)C)N(O)C#N; Ea = 397 ± 3 kJ/mol

---

**CN(S)CCO.ClC1=NNCO1**
1. CN(S)CCOC1(Cl)NNCO1; Ea = 187 ± 4 kJ/mol
2. CN(CCO)S/C(Cl)=N\NCO; Ea = 228 ± 4 kJ/mol
3. CN(S)CCO/C(Cl)=N\NCO; Ea = 251 ± 4 kJ/mol